Isomers by computed energy, eV (gas phase, electronic energies; best shapes found; machine-learned potential, ±0.03 eV)

CC(CN)C(=O)CNO < C/C(CN)=C(/O)CNO < CC(CN)/C(O)=C\NO < CC(CN)/C([O-])=C/[NH2+]O
0.00, 0.32, 0.48, 1.03

---

CNNC(CN(C)C)ON < [CH2-][NH2+]NC(CN(C)C)ON < CNN[C-](C[NH+](C)C)ON
0.00, 2.33, 2.67

---

CCC1(C(=O)O)NCC(=O)O1 < C/C=C1\OC(CNO)OC1=O < CCC(=C=O)OC(=O)CNO < CCC(=C=O)OC1(O)CN1O
0.00, 2.67, 3.53, 5.02

---

C[N+](=S)/C=C(\F)[S-] ≈ C[N+](=S)/C=C(/F)[S-] < C=NS/C=C(\F)S ≈ CN1SC1C(F)=S
0.00, 0.00, 0.21, 0.21